Calculated reactions, lowest barriers found (gas phase, electronic energies; products apart; ±3 kJ/mol)

product, barrier, reaction energy (kJ/mol)

**C[C@H]1C(=C=C=O)O[C@H]1N**
C/C=C\N.O=C=C=C=O	80	-21
C/C=C(\C=C=O)OC=N	181	-31
CC=C=C=C=O.NC=O	185	56